Partners for CC(=O)OCN=C=N: lowest computed barriers found (gas phase, no zero-point energy; relative to separate molecules; products apart, ions in contact; closed-shell steps only; machine-learned potential, ±3 kJ/mol)

barrier and reaction energy in kJ/mol
phosphine → C=NC(=N)P.CC(=O)O   202   -3
methanol → CO/C(N)=N\COC(C)=O   148   -94
ethanol → CCOC(=N)NCOC(C)=O   138   -115
hydrogen bromide → CC(=O)OCNC(=N)Br   38   -95
hydrazine → CC(=O)OCN=C=[N-].N[NH3+]   70   +27
nitrone → CN1COC(C)(OCN=C=N)O1   87   -17
hydroxyborane → CC(=O)OCN(BO)C=N   62   -251
trimethylphosphine → C.CC(=O)OCN=C=NP(C)C   300   -35
formic acid → CC(=O)OC/N=C(/N)OC=O   50   -57